Computed reactions and their energies (electronic energies, gas phase; reactants and products apart; closed-shell steps only; from a machine-learned potential)

product, reaction energy (kcal/mol)

From C=CC=C.CC(=O)C/C=C/C#N
CC(=O)C[C@H]1CC=CC[C@@H]1C#N	-45.0 ± 0.8
C=CCCN=C=C=CCC(C)=O	+22.6 ± 0.8
From CCC=C=C(N)CN
CC/C=C/C1(N)CN1	-0.7 ± 0.6
CC/C=C\C(=N)CN	-15.5 ± 0.6
CCCC1=C(N)CN1	-0.1 ± 0.6
C#CC(=N)CN.CC	+21.7 ± 0.6
From C1=CCC=C1.N#C/C=C/F
N#C[C@H]1[C@H](F)[C@@H]2C=C[C@H]1C2	-30.9 ± 0.7
N=C(/C=C/F)C1C=CC=C1	-7.5 ± 0.7
F[C@H]1C=C=N[C@H]2CC=C[C@@H]12	+16.3 ± 0.7
N#C/C(=C/F)C1C=CCC1	-22.1 ± 0.7
From Br.N#C/C=C\Oc1ccccc1
N#C/C=C\OC1=CC=CC(Br)C1	+10.4 ± 0.9
N#CC(Br)COc1ccccc1	-11.4 ± 0.9
From N=C1SC1F.SC(S)C1CC1
N[C@]1(S[C@@H](S)C2CC2)S[C@@H]1F	-29.0 ± 0.8
From N#C/C=C\c1ccc(Cl)cc1.c1cc[nH]c1
N=C=CC(c1ccc(Cl)cc1)c1ccc[nH]1	+3.3 ± 1.1
From CC(CCO)c1ccccc1
C[C@H]1CCO[C@@]12C=CC=CC2	+24.0 ± 0.5
From C=C(CN)CCSN
CC1(CN)CCSN1	-14.9 ± 0.6
NCC1CCSNC1	-14.2 ± 0.6
CC1(CCSN)CN1	+7.5 ± 0.6
C=C(CC)CNSN	+2.7 ± 0.6
C=CCCSN.C=N	+23.8 ± 0.6
From N#C/C=C/c1ccc(C#N)cc1
N#Cc1ccc(C=C=C=N)cc1	+36.7 ± 0.8
From BC.N#C/C=C/C(F)(F)F
CBC(CC#N)C(F)(F)F	-37.6 ± 0.7
From CCPC(=O)/N=C\NNC
CC[PH2]=C([O-])/N=C\N=[NH+]\C	+18.9 ± 0.7
From CS.N#C/C=C\Cc1ccccc1
CSC(CC#N)Cc1ccccc1	-22.2 ± 0.9
CSC1(C/C=C\C#N)C=CC=CC1	+10.8 ± 0.9
CSC1C=CC(C/C=C\C#N)=CC1	+11.4 ± 0.9